Calculated reactions (gas phase, no zero-point energy; ±0.5 kcal/mol)

reactant: COC(/C=C\[CH:1](O)CCO)=[O:2]
product: CO/C(=C/C=[C:1](/O)CCO)[OH:2]
bonds: broken C1-H3; formed O2-H3
barrier: 49.9 kcal/mol

reactant: COC(=O)/[CH:2]=[CH:1]\C(O)CC[OH:3]
product: COC(=O)[CH2:2][C@@H:1]1[C@@H](O)CC[O:3]1
bonds: broken O3-H4; formed C1-O3, C2-H4
barrier: 50.9 kcal/mol

reactant: O=[C:2](/C=[CH:1]\C(O)CCO)[O:3][CH3:4]
product: O=[C:2]=C[CH2:1]C(O)CCO.[O:3]=[CH2:4]
bonds: broken C2-O3, C4-H5; formed C1-H5
barrier: 70.4 kcal/mol

reactant: COC(=O)/[CH:2]=[CH:1]\C(O)CC[OH:3]
product: COC(=O)[C@@H:2]1[CH2:1][C@@H](O)CC[O:3]1
bonds: broken O3-H4; formed C1-H4, C2-O3
barrier: 76.0 kcal/mol

reactant: COC(/[CH:1]=C\C(O)CCO)=[O:2]
product: COC(=[C:1]=CC(O)CCO)[OH:2]
bonds: broken C1-H3; formed O2-H3
barrier: 79.1 kcal/mol